Calculated relative energies of isomers, kcal/mol (gas phase, no zero-point energy; best shapes found; machine-learned potential, ±0.4 kcal/mol)

isomer,energy
C=NC(Br)CC,0.0
C=NC(C)CBr,1.5
C=NCC(C)Br,1.8
CC1CN1CBr,13.1